Loss of methane: 6 computed examples (gas phase, electronic energies; products apart; closed-shell steps only)

(barrier, reaction energy; kJ/mol)
CC/C(C)=C(\C)N(C)CC → C.C=C(C)C(=C)N(C)CC: 332 ± 9, 66 ± 3
C=CCCCCNC(C)=O → C.C=CCCCCN=C=O: 361 ± 3, 67 ± 3
C[C@H](O)/N=C1/C[C@H]1C → C.CC1C/C1=N/C=O: 379 ± 2, 36 ± 2
CO[C@]1(S[C@H](C)O)CCCO1 → C.COC1(SC=O)CCCO1: 387 ± 3, 41 ± 3
CSCCC[Si](C)(C)C → C.CSCCC=[Si](C)C: 391 ± 3, 210 ± 3
CP(C)CCC[Si](C)(C)C → C.C=[Si](C)CCCP(C)C: 394 ± 3, 217 ± 3